Calculated barriers for different R in [R]C(=C)C with dimethylborane (addition) (gas phase, electronic energies; relative to separate molecules; lowest routes found; from a machine-learned potential, ±0.6 kcal/mol)

R = ethynyl: C#CC(=C)C.CBC → C#CC(C)CB(C)C

| R | barrier (kcal/mol) | reaction energy (kcal/mol) |
|---|---|---|
| dimethylphosphino | 1.2 | -31.0 |
| fluoromethyl | 1.2 | -33.2 |
| acetoxy | 2.7 | -35.6 |
| ethynyl | 4.2 | -30.5 |
| carbamoyl | 4.1 | -31.7 |
| silyl | 1.7 | -30.3 |
| H | 0.2 | -32.5 |